Isomers, calculated energies in kcal/mol (gas phase, no zero-point energy; best shapes found; from a machine-learned potential)

isomer,energy
O=CC1=C(F)CCCC1,0.0
O=CC1CCCC=C1F,5.5 ± 0.6
O/C=C1\CCCC=C1F,8.6 ± 0.6
OCC1=C(F)C=CCC1,14.9 ± 0.6
OC[C@@]12C[C@@H]1CC=C2F,27.0 ± 0.6
O[C@@H]1C2=C(F)[C@@H]1CCC2,67.6 ± 0.6

isomer,energy
CC(CN)(CO)C(=O)C=O,0.0
CC1CNOCC(=O)OC1,26.8 ± 0.7
CC1(CO)CNOCC1=O,29.4 ± 0.7
C=C(CO)CNOCC=O,55.9 ± 0.7
CC1(CO)C[NH2+]OC=C1[O-],72.7 ± 0.7

isomer,energy
CN(C)C[Si]1(O)CCCO1,0.0
CN1CCCCO[SiH](O)C1,9.6 ± 0.7
CN(C)C[SiH]1OCCCO1,20.2 ± 0.7
C=CCO[SiH](O)CN(C)C,26.8 ± 0.7
CCCO[Si](=O)CN(C)C,29.6 ± 0.7
C[NH+](C)C[Si-]1OCCCO1,61.7 ± 0.7

isomer,energy
BrC=C=C1N=CCO1,0.0
BrC#CC1=NCCO1,1.4 ± 0.6
C/C=N\C(=O)C#CBr,2.6 ± 0.6
BrC1=C=C=NCCO1,30.0 ± 0.6
BrC#C[C-]1NCC=[O+]1,55.9 ± 2.1

isomer,energy
CC#CC/C=C/CF,0.0
C=C=CC/C=C\CF,5.2 ± 0.6
C=C=C1CC1CCF,17.1 ± 0.6

isomer,energy
NCC1=CN[C@@H]2CCS[C@H]12,0.0
N=C/C(CN)=C1\CCCS1,5.2 ± 0.7
CCSC1C=NC=C1CN,12.7 ± 0.7
C=C[C@H]1NC=C(CN)[C@H]1S,18.9 ± 0.7

isomer,energy
N=C1CCCC1(N)N,0.0
C=CC(N)(N)C(=C)N,21.8 ± 0.6
[CH-]=C([NH3+])C(N)(N)C=C,85.9 ± 0.6

isomer,energy
CCC(=O)N(C)CC,0.0
CCO/C(CC)=N/C,16.8 ± 0.6
CC/N=C(\CC)OC,17.5 ± 0.6
C/C=C(\O)N(C)CC,25.0 ± 0.6
C/C=C(/O)N(C)CC,27.3 ± 0.6

isomer,energy
CC1=C(N)C(S)CS1,0.0
C[C@@H]1SC[C@H]2S[C@@]12N,2.5 ± 0.6
CS/C(C)=C(/N)C=S,13.5 ± 0.6
CC(=S)/C(N)=C\CS,18.9 ± 0.6
CC(=S)[C@@]1(N)C[C@@H]1S,25.5 ± 0.6

isomer,energy
B/C=C(\O)C(C)C,0.0
BCC(=O)C(C)C,1.6 ± 0.5
BC[C@@]1(O)C[C@H]1C,25.1 ± 0.5
B=CC(O)C(C)C,31.7 ± 0.5